Calculated start, saddle point and product (gas phase, electronic energies; ±0.8 kcal/mol)

CCONC(N)SC(Cl)=C=S → CCO/N=C/N.S=CC(=S)Cl

20
reactant, positions in Å
C -2.92 1.80 0.72
C -2.27 0.45 0.86
O -0.92 0.60 0.42
N -0.29 -0.67 0.48
C 0.29 -0.94 -0.81
N 0.98 -2.19 -0.76
S 1.35 0.49 -1.47
C 2.72 0.33 -0.41
Cl 2.74 1.01 1.19
C 3.78 -0.34 -0.83
S 5.02 -1.10 -1.34
H -3.96 1.75 1.05
H -2.40 2.54 1.33
H -2.90 2.13 -0.31
H -2.27 0.11 1.90
H -2.77 -0.31 0.25
H 0.46 -0.56 1.16
H -0.51 -0.98 -1.55
H 1.28 -2.46 -1.68
H 1.81 -2.12 -0.18

20
transition state, 20.5 kcal/mol above the reactant
C -2.32 1.05 1.84
C -1.53 -0.15 1.38
O -0.99 0.19 0.09
N -0.08 -0.80 -0.28
C -0.11 -1.05 -1.56
N 0.75 -1.91 -2.10
S 1.52 1.42 -2.14
C 2.03 1.34 -0.58
Cl 1.88 2.67 0.56
C 2.36 0.13 0.00
S 3.55 -0.90 0.32
H -2.80 0.82 2.79
H -1.67 1.91 1.97
H -3.10 1.30 1.12
H -0.71 -0.37 2.06
H -2.16 -1.04 1.27
H 1.02 -0.47 0.08
H -0.90 -0.61 -2.16
H 0.90 -1.83 -3.09
H 1.56 -2.16 -1.56

20
product, -6.6 kcal/mol relative to the reactant
C -2.44 1.38 1.33
C -1.58 0.14 1.23
O -1.14 0.05 -0.11
N -0.30 -1.08 -0.23
C -0.05 -1.29 -1.47
N 0.72 -2.35 -1.86
S 1.81 1.73 -1.82
C 1.89 1.26 -0.29
Cl 1.40 2.28 1.04
C 2.35 -0.06 0.21
S 3.39 -1.01 -0.59
H -2.79 1.51 2.36
H -1.86 2.26 1.05
H -3.30 1.30 0.67
H -0.71 0.20 1.89
H -2.14 -0.76 1.49
H 1.97 -0.33 1.19
H -0.46 -0.65 -2.25
H 1.25 -2.22 -2.71
H 1.22 -2.82 -1.13

Bond lengths, start to saddle to product (Å; atoms in order): N4-H17 1.02, 1.20, 2.78; C5-S7 1.90, 3.02, 3.56; C10-H17 3.88, 1.48, 1.08